Easiest reactions found, calculated (gas phase, electronic energies; products apart, ions in contact; closed-shell steps only; machine-learned potential)

Start: C[Si](C)(C)C/N=[C-]\SN
* C[Si](C)(C)/C=N/[C-]=S.N, barrier 13.0 ± 0.7 kcal/mol   ΔE = -29.4 ± 0.7 kcal/mol  (loss of ammonia)
* [CH2-][Si](C)(C)C/N=C\SN, barrier 51.2 ± 0.6 kcal/mol   ΔE = 8.2 ± 0.8 kcal/mol  ([1,5] hydrogen shift)

* * *

Start: C=CC1=CCCO1
* C1=C2OCCC2C1, barrier 51.1 ± 0.3 kcal/mol   ΔE = 24.8 ± 0.3 kcal/mol  (ring closure (ring of 4))
* C=CC(=O)C1CC1, barrier 60.8 ± 0.3 kcal/mol   ΔE = 4.3 ± 0.3 kcal/mol  ([1,3] shift of a group)
* C=C[C-]1CCC=[O+]1, barrier 67.9 ± 0.3 kcal/mol   ΔE = 41.4 ± 2.0 kcal/mol  (hydrogen shift)
* C=CC(=O)/C=C\C, barrier 68.4 ± 0.3 kcal/mol   ΔE = -0.2 ± 0.3 kcal/mol
* C/C=C1/C=CCO1, barrier 82.4 ± 0.3 kcal/mol   ΔE = -3.2 ± 0.3 kcal/mol  ([1,5] hydrogen shift)
* C/C=C1\C=CCO1, barrier 91.1 ± 0.3 kcal/mol   ΔE = -1.9 ± 0.3 kcal/mol  ([1,5] hydrogen shift)

* * *

Start: CNCC1=CC1Cl
* CNC=C1C=C1.Cl, barrier 36.5 ± 0.5 kcal/mol   ΔE = 28.4 ± 0.5 kcal/mol  (loss of hydrogen chloride)
* C=C1C=C1Cl.CN, barrier 79.7 ± 0.5 kcal/mol   ΔE = 28.9 ± 0.5 kcal/mol  (loss of methylamine)

* * *

Start: C[SiH2]C1=COC1
* C=C(C=O)[SiH2]C, barrier 27.3 ± 0.4 kcal/mol   ΔE = -24.9 ± 0.4 kcal/mol  (ring opening)
* C/[SiH]=C(/C)C=O, barrier 52.0 ± 0.4 kcal/mol   ΔE = -10.4 ± 0.4 kcal/mol
* C#CCO[SiH2]C, barrier 76.2 ± 0.4 kcal/mol   ΔE = -17.9 ± 0.4 kcal/mol

* * *

Start: OC(F)O/N=C1/CO1
* O=CF.[O-]/[NH+]=C1/CO1, barrier 25.5 ± 0.6 kcal/mol   ΔE = 31.3 ± 0.6 kcal/mol
* O=CF.[O-][N+]#CCO, barrier 35.1 ± 0.6 kcal/mol   ΔE = -1.2 ± 0.6 kcal/mol
* F.O=CO/N=C1/CO1, barrier 38.5 ± 0.6 kcal/mol   ΔE = 5.3 ± 0.6 kcal/mol  (loss of hydrogen fluoride)
* C=O.[C-]#[N+]OC(O)F, barrier 48.5 ± 0.6 kcal/mol   ΔE = 27.0 ± 0.6 kcal/mol  (retro-[2+1] cycloaddition)
* O/N=C1/CO1.O=CF, barrier 48.9 ± 0.6 kcal/mol   ΔE = 10.0 ± 0.6 kcal/mol
* O=CF.O=NC1CO1, barrier 59.3 ± 0.6 kcal/mol   ΔE = 16.4 ± 0.6 kcal/mol

* * *

Start: N/N=C(\Cl)CC1CC1
* C/C=C/C/C(Cl)=N/N, barrier 69.8 ± 2.1 kcal/mol   ΔE = -7.4 ± 0.6 kcal/mol
* C=CCC/C(Cl)=N/N, barrier 71.4 ± 2.1 kcal/mol   ΔE = -5.9 ± 0.6 kcal/mol
* CC/C=C\C(Cl)=N\N, barrier 82.1 ± 2.1 kcal/mol   ΔE = -6.7 ± 0.6 kcal/mol

* * *

Start: C=C=C(CCC)C([SiH3])ON
* C=C/C(=C\[SiH3])CCC.N=O, barrier 39.2 ± 0.8 kcal/mol   ΔE = 7.8 ± 0.7 kcal/mol
* C=C[C@@]1(CCC)[SiH2][C@H]1ON, barrier 45.2 ± 0.7 kcal/mol   ΔE = -0.7 ± 0.7 kcal/mol
* CCCC1=CCNOC1[SiH3], barrier 71.2 ± 0.7 kcal/mol   ΔE = -27.9 ± 0.7 kcal/mol

* * *

Start: C[C@@]12CCO[C@@H](CO1)O2
* C=C1CCOC(CO)O1, barrier 65.2 ± 0.4 kcal/mol   ΔE = 15.1 ± 0.4 kcal/mol
* C=C.CC(=O)OCC=O, barrier 66.8 ± 0.4 kcal/mol   ΔE = 18.3 ± 0.4 kcal/mol  (loss of ethylene)
* CC1=CCOC(CO)O1, barrier 67.3 ± 0.4 kcal/mol   ΔE = 12.0 ± 0.4 kcal/mol
* CC1(CCO)OC=CO1, barrier 72.1 ± 0.4 kcal/mol   ΔE = 16.0 ± 0.4 kcal/mol
* C=C1CCOC(O)CO1, barrier 73.5 ± 0.4 kcal/mol   ΔE = 18.7 ± 0.4 kcal/mol
* CC1(O)CCO[C]CO1, barrier 80.1 ± 0.4 kcal/mol   ΔE = 60.9 ± 0.4 kcal/mol
* C=C[C@]1(C)OC[C@H](O)O1, barrier 88.3 ± 0.4 kcal/mol   ΔE = 11.1 ± 0.4 kcal/mol
* C[C@@H]1CCO[C@@H](C=O)O1, barrier 90.3 ± 2.0 kcal/mol   ΔE = 11.0 ± 0.4 kcal/mol